Loss of methanethiol: 4 computed examples (gas phase, no zero-point energy; products apart; closed-shell steps only; ±0.5 kcal/mol)

barrier, reaction energy in kcal/mol
- CSC(C)S → CC=S.CS: 41, 22
- CS[C@@]1(C)N[C@@H]1F → CC1=NC1F.CS: 65, 25
- CSC(C)(C)N(C)S → CC(C)=[N+](C)[S-].CS: 26, 15
- CSC(C)(COCO)NP → C=C(COCO)NP.CS: 54, 20